Computed reactions, easiest found (electronic energies, gas phase; products apart; closed-shell steps only; ±0.6 kcal/mol)

reaction, reaction energy, barrier (kcal/mol)
C=C(CC=O)C1(O)C[SiH2]1>>C=C1C[C@H](O)O[C@]12C[SiH2]2  -5.5  37.7
C=C(CC=O)C1(O)C[SiH2]1>>C=C(CC=O)C(=O)[SiH2]C  -28.9  71.1
Cl[C@H]1C[C@@H]2C[C@H]1OBO2>>B1O[C@H]2C=C[C@H](C2)O1.Cl  +22.1  68.4
Cl[C@H]1C[C@@H]2C[C@H]1OBO2>>OBO[C@@H]1CC=C[C@@H]1Cl  +8.4  72.2
Cl[C@H]1C[C@@H]2C[C@H]1OBO2>>OBO[C@@H]1C=CC[C@@H]1Cl  +8.4  87.0
Cl[C@H]1C[C@@H]2C[C@H]1OBO2>>OBO[C@H]1C=C[C@@H](Cl)C1  +7.4  89.6
Cl[C@H]1C[C@@H]2C[C@H]1OBO2>>Cl[C@@H]1[C@H]2CC[C@@H]1OBO2  -0.7  94.0
Cl[C@H]1C[C@@H]2C[C@H]1OBO2>>O=BO[C@@H]1CCC[C@@H]1Cl  +0.3  95.4
C=CC(Cl)N(C)CO>>C=CC(Cl)NC.C=O  +17.4  45.1
C=CC(Cl)N(C)CO>>C/C=C/Cl.C/N=C/O  +5.9  52.7
C=CC(Cl)N(C)CO>>C/C=C/Cl.C=NCO  +20.1  62.3
C=CC(Cl)N(C)CO>>C[C@H]1OCN(C)[C@@H]1Cl  -12.3  63.7
C=CC(Cl)N(C)CO>>C/C=C/Cl.C/N=C\O  +9.4  65.2
C=CC(Cl)N(C)CO>>C/C=C\Cl.C/N=C\O  +8.8  66.8
C=CC(Cl)N(C)CO>>CN1COCCC1Cl  -14.3  73.4